[R]c1ccccn1 with hydrogen chloride (addition): computed barriers against R (gas phase, electronic energies; relative to separate molecules; lowest routes found; machine-learned potential, ±3 kJ/mol)

R = cyano: Cl.N#Cc1ccccn1 → N#CC1=CC=CC(Cl)N1

barrier, kJ/mol
Cc1ccccn1.Cl → CC1=CC=CC(Cl)N1: 38
COC(=O)c1ccccn1.Cl → COC(=O)C1=CC=CC(Cl)N1: 44
Cl.c1ccncc1 → ClC1C=CC=CN1: 46
C#CCc1ccccn1.Cl → C#CCC1=CC=CC(Cl)N1: 48
COCc1ccccn1.Cl → COCC1=CC=CC(Cl)N1: 50
Cl.FCc1ccccn1 → FCC1=CC=CC(Cl)N1: 57
Cl.Sc1ccccn1 → SC1=CC=CC(Cl)N1: 64
Cl.Clc1ccccn1 → ClC1=CC=CC(Cl)N1: 67
Cl.N#Cc1ccccn1 → N#CC1=CC=CC(Cl)N1: 74